Calculated reaction energies (electronic energies, gas phase; relative to separate molecules; ±3 kJ/mol)

C#N.CS(=O)CC(=O)Cl
1. C[S+](/C=C(\[O-])Cl)OC=N; ΔE 13 kJ/mol  (addition)
2. CS(=O)/C=C(\Cl)OC=N; ΔE 51 kJ/mol  (addition)
3. [CH2-][S+](CC(=O)Cl)OC=N; ΔE 61 kJ/mol  (addition)